Calculated reaction path (gas phase, no zero-point energy; ±2 kJ/mol)

C=C=NC1(C)CNC(=C)OC1 → C=C1NC=C(C)CO1.CC#N

Start (Å)
C -3.528 0.282 0.652
C -2.332 -0.141 0.993
N -1.252 -0.545 1.384
C -0.080 -0.754 0.514
C 0.273 -2.231 0.567
C -0.274 -0.290 -0.936
N 0.232 1.073 -1.065
C 1.610 1.156 -0.872
C 2.473 1.894 -1.575
O 2.041 0.372 0.160
C 1.030 0.110 1.127
H -4.295 -0.426 0.384
H -3.749 1.337 0.667
H 1.240 -2.392 0.093
H -0.476 -2.824 0.041
H 0.318 -2.568 1.600
H 0.255 -0.980 -1.603
H -1.330 -0.302 -1.199
H -0.064 1.547 -1.903
H 2.143 2.430 -2.451
H 3.502 1.957 -1.265
H 0.607 1.047 1.488
H 1.519 -0.409 1.947

Saddle point (Å), 152 kJ/mol above the start
C -2.961 0.188 0.141
C -2.308 -0.254 1.269
N -1.405 -0.660 1.915
C 0.111 -0.812 0.441
C 0.293 -2.290 0.553
C -0.372 -0.246 -0.765
N 0.158 1.078 -0.982
C 1.540 1.226 -0.830
C 2.330 1.973 -1.607
O 2.044 0.546 0.234
C 1.047 0.106 1.169
H -3.700 -0.469 -0.297
H -3.164 1.249 0.073
H 1.251 -2.568 0.106
H -0.495 -2.822 0.019
H 0.288 -2.606 1.592
H -0.367 -0.922 -1.622
H -1.630 -0.059 -0.581
H -0.203 1.562 -1.786
H 1.937 2.427 -2.502
H 3.358 2.134 -1.333
H 0.521 0.968 1.577
H 1.584 -0.404 1.962

Product (Å), -69 kJ/mol from the start
C -2.519 0.910 0.709
C -2.128 0.050 1.819
N -1.807 -0.629 2.697
C 0.448 -1.225 -0.021
C 0.230 -2.606 0.500
C -0.023 -0.755 -1.178
N 0.231 0.576 -1.533
C 1.415 1.195 -1.112
C 1.915 2.302 -1.671
O 2.063 0.573 -0.102
C 1.252 -0.239 0.764
H -3.284 0.416 0.114
H -2.914 1.849 1.088
H 1.179 -3.129 0.627
H -0.389 -3.186 -0.184
H -0.267 -2.578 1.471
H -0.626 -1.329 -1.865
H -1.654 1.107 0.077
H -0.073 0.868 -2.444
H 1.442 2.735 -2.537
H 2.803 2.753 -1.264
H 0.610 0.416 1.362
H 1.954 -0.730 1.433

Changing bonds at start, saddle and product (Å; atoms numbered as listed): N3–C4 1.47, 2.12, 3.58; C6–H18 1.09, 1.28, 2.78; C1–H18 2.93, 1.53, 1.09


C=CC(C)C(C)(C)[SiH3] → C/C=C/C.C=C(C)[SiH3]

Start (Å)
C -1.298 -2.566 0.590
C -0.563 -1.775 -0.190
C -0.737 -0.285 -0.295
C -1.092 0.075 -1.740
C 0.492 0.492 0.256
C 0.672 0.162 1.743
C 1.788 0.143 -0.486
Si 0.204 2.355 0.136
H -2.073 -2.158 1.227
H -1.148 -3.636 0.613
H 0.201 -2.219 -0.820
H -1.588 -0.014 0.338
H -1.292 1.139 -1.857
H -0.287 -0.194 -2.424
H -1.983 -0.469 -2.049
H 1.509 0.719 2.169
H 0.870 -0.902 1.878
H -0.222 0.407 2.320
H 2.055 -0.904 -0.332
H 1.715 0.323 -1.558
H 2.618 0.743 -0.107
H 0.331 2.865 -1.246
H -1.143 2.695 0.645
H 1.217 3.041 0.969

Saddle point (Å), 230 kJ/mol above the start
C -0.820 -2.135 0.991
C -0.667 -1.702 -0.337
C -1.012 -0.417 -0.703
C -0.908 0.037 -2.131
C 0.646 0.599 0.476
C 0.633 -0.011 1.753
C 1.842 0.283 -0.396
Si -0.088 2.301 0.400
H -1.713 -1.827 1.525
H -0.456 -3.118 1.266
H 0.006 -2.249 -0.991
H -1.773 0.071 -0.102
H -0.732 1.108 -2.217
H -0.103 -0.486 -2.646
H -1.837 -0.181 -2.660
H 1.565 -0.445 2.109
H 0.003 -1.203 1.561
H 0.034 0.438 2.541
H 2.100 -0.774 -0.326
H 1.670 0.525 -1.444
H 2.715 0.853 -0.067
H -0.188 2.811 -0.984
H -1.433 2.299 1.017
H 0.758 3.259 1.146

Product (Å), 64 kJ/mol from the start
C -1.002 -2.304 0.509
C -0.673 -1.698 -0.816
C -1.280 -0.632 -1.337
C -0.946 -0.030 -2.663
C 1.061 0.952 1.236
C 0.884 0.261 2.369
C 2.097 0.541 0.226
Si 0.008 2.449 0.899
H -1.808 -1.759 0.998
H -1.303 -3.346 0.402
H 0.125 -2.167 -1.386
H -2.077 -0.159 -0.769
H -0.668 1.020 -2.559
H -0.117 -0.558 -3.136
H -1.801 -0.066 -3.339
H 1.489 -0.611 2.597
H -0.134 -2.285 1.172
H 0.133 0.536 3.098
H 2.664 -0.323 0.573
H 1.622 0.279 -0.722
H 2.798 1.352 0.022
H -0.658 2.337 -0.416
H -1.011 2.581 1.958
H 0.842 3.670 0.866

Changing bonds at start, saddle and product (Å; atoms numbered as listed): C3–C5 1.55, 2.27, 3.82; C6–H17 1.09, 1.36, 2.99; C1–H17 3.02, 1.37, 1.09


CS[C@@H](N)[C@@H](C)CN → CC(C=N)CN.CS (loss of methanethiol)

Start (Å)
C 0.709 0.258 -2.756
S 1.815 0.522 -1.361
C 0.618 0.665 0.022
N -0.190 1.872 -0.013
C -0.271 -0.570 0.191
C 0.552 -1.810 0.507
C -1.327 -0.333 1.277
N -0.713 0.145 2.513
H -0.069 1.019 -2.792
H 1.316 0.351 -3.654
H 0.262 -0.732 -2.735
H 1.280 0.732 0.887
H 0.391 2.668 -0.242
H -0.894 1.807 -0.738
H -0.813 -0.728 -0.748
H -0.088 -2.691 0.527
H 1.335 -1.970 -0.232
H 1.016 -1.707 1.487
H -1.812 -1.289 1.483
H -2.096 0.348 0.901
H -0.543 1.139 2.422
H -1.351 0.027 3.287

Saddle point (Å), 204 kJ/mol above the start
C 1.512 0.530 -3.034
S 2.558 0.975 -1.617
C 0.288 0.512 0.161
N -0.042 1.583 -0.491
C -0.655 -0.614 0.406
C 0.114 -1.884 0.740
C -1.648 -0.226 1.520
N -0.951 0.100 2.757
H 0.445 0.519 -2.773
H 1.637 1.248 -3.843
H 1.774 -0.457 -3.411
H 1.292 0.502 0.561
H 0.810 2.065 -0.881
H -0.931 1.639 -0.966
H -1.239 -0.757 -0.508
H -0.571 -2.727 0.814
H 0.854 -2.101 -0.028
H 0.622 -1.770 1.695
H -2.282 -1.092 1.701
H -2.295 0.580 1.156
H -0.585 1.043 2.731
H -1.583 0.055 3.543

Product (Å), 68 kJ/mol from the start
C 2.906 0.583 -2.376
S 3.016 1.794 -1.036
C -0.317 0.382 -0.235
N -0.417 1.276 -1.136
C -1.410 -0.502 0.297
C -0.956 -1.959 0.308
C -1.835 -0.035 1.695
N -0.719 -0.079 2.636
H 2.270 -0.252 -2.097
H 2.529 1.048 -3.281
H 3.914 0.218 -2.557
H 0.671 0.244 0.207
H 1.712 2.107 -1.044
H -1.374 1.324 -1.488
H -2.277 -0.390 -0.359
H -1.760 -2.604 0.665
H -0.672 -2.289 -0.690
H -0.105 -2.082 0.976
H -2.604 -0.718 2.057
H -2.292 0.957 1.609
H -0.097 0.706 2.495
H -1.059 -0.007 3.585

Bond lengths, start to saddle to product (Å; atoms in order): S2–C3 1.83, 2.92, 3.71; N4–H13 1.01, 1.05, 2.29; S2–H13 2.81, 2.19, 1.34